Isomers by computed energy, kcal/mol (gas phase, electronic energies; best shapes found; ±0.6 kcal/mol)

CC(=N)COC(C)F  0.0
COC(C)(F)C(C)=N  1.9
C[C@]1(N)CO[C@]1(C)F  3.7
C=C(F)C(C)(N)CO  5.8